[R]C1CC1: calculated barriers against R (gas phase, electronic energies; closed-shell steps only; lowest routes found; from a machine-learned potential)

R = 4-chlorophenyl: Clc1ccc(C2CC2)cc1 → C=CCc1ccc(Cl)cc1

barrier, reaction energy (kJ/mol)
- 4-chlorophenyl  262 ± 9  -20 ± 3
- 4-cyanophenyl  263 ± 9  -19 ± 3
- phenyl  263 ± 9  -20 ± 2
- 4-aminophenyl  263 ± 9  -22 ± 3
- 4-methoxyphenyl  264 ± 9  -21 ± 2
- 4-(trifluoromethyl)phenyl  265 ± 9  -19 ± 4
- methoxycarbonyl  272 ± 8  -10 ± 1
- cyano  272 ± 2  -21 ± 1
- methylthio  278 ± 9  -26 ± 1
- amino  281 ± 1  -19 ± 1
- dimethylamino  282 ± 2  -18 ± 2
- fluoromethyl  288 ± 2  -22 ± 1
- carboxymethyl  291 ± 8  -26 ± 1
- aminomethyl  295 ± 9  -25 ± 1
- phenoxy  296 ± 2  -22 ± 2
- tert-butyl  299 ± 9  -26 ± 1
- difluoromethyl  302 ± 9  -24 ± 2